Addition, calculated (gas phase, no zero-point energy; relative to separate molecules; closed-shell steps only; machine-learned potential)

(reaction energy; kJ/mol)
CBC.N#CCC(=O)O>>CB(C)/N=C\CC(=O)O  -160 ± 3
CCO/C=N\C.N=C1C=NO1>>C=N[C@H](OCC)[C@@H]1NOC1=N  -66 ± 3
C=P.N#CCCN>>NCC=C=NCP  38 ± 2
C=COCCC.CC(=S)N(C)F>>C=C(SCCOCCC)N(C)F  -25 ± 4
C=C/C=C/OC.N#CCB(O)O>>CO/C=C/C(C)N=C=CB(O)O  21 ± 4
Br.N#CCCc1ccccc1>>N#CCCC1=CC=CCC1Br  50 ± 4
BO.CP(C)CC#N>>CP(C)CC(=N)BO  -49 ± 2
C=CO.N#CCCl>>O=CC/N=C/CCl  -45 ± 2
CNC.N#CCS>>CN(C)C(=N)CS  -66 ± 2
C=CC(=C)C.CC(=O)CCC#N>>C=CC(C)COC(=C)CCC#N  6 ± 4
Cc1ccc(CC#N)cc1.Cl>>C[C@H]1C=CC(CC#N)=C[C@@H]1Cl  65 ± 3
CC#N.O>>CC(=N)O  -35 ± 1
CC(=O)NCC#N.P>>CC(NCC#N)OP  -13 ± 2
CCC#N.[SiH4]>>CCC(=N)[SiH3]  -25 ± 1
CCO.N#CCCCO>>N=C(CCO)CCCO  -31 ± 3